Computed reactions, easiest found (gas phase, electronic energies; products apart)

**CC=C=N[SiH](S)CCl**
1. CCC#[N+][SiH]([S-])CCl; barrier 14.2 ± 0.6 kcal/mol, energy change -3.3 ± 0.6 kcal/mol  ([1,5] hydrogen shift)
2. C[C@H](C#N)[Si@H](S)CCl; barrier 42.3 ± 0.6 kcal/mol, energy change -9.9 ± 0.6 kcal/mol  ([1,3] shift of a group)
3. CC=C=N[SiH](Cl)CS; barrier 43.2 ± 0.6 kcal/mol, energy change -13.4 ± 0.6 kcal/mol
4. CCC#N.S/[SiH]=C/Cl; barrier 48.4 ± 0.6 kcal/mol, energy change 42.8 ± 0.6 kcal/mol
5. CC=C=NC[SiH](S)Cl; barrier 48.9 ± 0.6 kcal/mol, energy change -7.7 ± 0.6 kcal/mol
6. CC=C=N[Si](C)(S)Cl; barrier 57.9 ± 0.6 kcal/mol, energy change -43.2 ± 0.6 kcal/mol
7. C=CC#N.S[SiH2]CCl; barrier 66.8 ± 0.6 kcal/mol, energy change 24.9 ± 0.6 kcal/mol
8. CC#CN[SiH](S)CCl; barrier 84.7 ± 0.6 kcal/mol, energy change 12.8 ± 0.6 kcal/mol

**CN[SiH](O)CCC(=N)CS**
1. CN[Si@H]1CC[C@@](N)(CS)O1; barrier 42.0 ± 0.7 kcal/mol, energy change -4.7 ± 0.7 kcal/mol
2. CN[Si-](O)CCC(=[NH2+])CS; barrier 64.4 ± 2.1 kcal/mol, energy change 56.8 ± 2.1 kcal/mol  ([1,5] hydrogen shift)
3. CN[SiH](O)C/C=C(\N)CS; barrier 72.0 ± 0.7 kcal/mol, energy change -1.0 ± 0.7 kcal/mol  ([1,3] hydrogen shift)
4. CN1C(=N)CC[SiH]1O.CS; barrier 82.4 ± 0.7 kcal/mol, energy change -2.2 ± 0.7 kcal/mol  (loss of methanethiol)
5. CN[SiH](O)CCC#N.CS; barrier 96.9 ± 0.7 kcal/mol, energy change 7.1 ± 0.7 kcal/mol  (loss of methanethiol)